Reactions found by calculation (gas phase, no zero-point energy; reactants and products apart; closed-shell steps only; from a machine-learned potential)

reactant: C=CC(/N=C1\[CH2:2][NH:3]1)=[C:1]=CCCl
product: C=CC1=NC(=[NH:3])[CH2:2]/[C:1]1=C\CCl
bonds: broken C2–N3; formed C1–C2
reaction energy: -66 ± 1 kcal/mol
barrier: 26 ± 1 kcal/mol

reactant: C=CC(=C=CCCl)/N=[C:1]1\[CH2:2][NH:3]1
product: C=CC(=C=CCCl)N=[C:1]=[N:3][CH3:2]
bonds: broken C1–C2, N3–H4; formed C2–H4
reaction energy: -22 ± 1 kcal/mol
barrier: 53 ± 1 kcal/mol

reactant: CS[C:2](CN)([CH2:1]C)[F:3]
product: CS/[C:2](CN)=[CH:1]/C.[FH:3]
bonds: broken C1–H4, C2–F3; formed F3–H4
reaction energy: 16 ± 1 kcal/mol
barrier: 51 ± 1 kcal/mol

reactant: CC[C:1](SC)([F:2])[CH2:3]N
product: CC/[C:1](SC)=[CH:3]\N.[FH:2]
bonds: broken C1–F2, C3–H4; formed F2–H4
reaction energy: 10 ± 1 kcal/mol
barrier: 53 ± 1 kcal/mol

reactant: CC[C:1](CN)(S[CH3:3])[F:2]
product: CC/[C:1](CN)=[S+]\[CH2-:3].[FH:2]
bonds: broken C1–F2, C3–H4; formed F2–H4
reaction energy: 47 ± 1 kcal/mol
barrier: 58 ± 1 kcal/mol

reactant: CC[C:1](SC)([F:2])[CH2:3]N
product: CC/[C:1](SC)=[CH:3]/N.[FH:2]
bonds: broken C1–F2, C3–H4; formed F2–H4
reaction energy: 8 ± 1 kcal/mol
barrier: 61 ± 1 kcal/mol

reactant: C[CH2:1][C:2](F)(CN)[S:3]C
product: C/[CH:1]=[C:2](/F)CN.C[SH:3]
bonds: broken C1–H4, C2–S3; formed S3–H4
reaction energy: 25 ± 1 kcal/mol
barrier: 72 ± 1 kcal/mol

reactant: CC[C:1](CN)([F:2])[S:3][CH3:4]
product: CC[C:1](CN)=[S:3].[F:2][CH3:4]
bonds: broken C1–F2, S3–C4; formed F2–C4
reaction energy: 23 ± 1 kcal/mol
barrier: 87 ± 1 kcal/mol

reactant: CC(S)OC[OH:1].N=CC/[CH:2]=[CH:3]/O
product: C[C@H](S)OC[O:1][C@@H:3](O)[CH2:2]CC=N
bonds: broken O1–H4; formed O1–C3, H4–C2
reaction energy: -20 ± 1 kcal/mol
barrier: 46 ± 1 kcal/mol

reactant: C/[CH:1]=C(/Br)[OH:2].CNN1C[C:4]1=[CH2:3]
product: CNN1C[C@@:4]1([C@@H:1](C)C(Br)=[O:2])[CH3:3]
bonds: broken O2–H5; formed C1–C4, H5–C3
reaction energy: -56 ± 1 kcal/mol
barrier: 18 ± 1 kcal/mol

reactant: CSC(C)=C=N/[CH:1]=N/[NH2:2]
product: CSC(C)=C=N/[C-:1]=N/[NH3+:2]
bonds: broken C1–H3; formed N2–H3
reaction energy: 47 ± 1 kcal/mol
barrier: 56 ± 1 kcal/mol

reactant: CSC([CH3:1])=[C:2]=N/C=N/N
product: CSC(=[CH2:1])/[CH:2]=N\C=N\N
bonds: broken C1–H3; formed C2–H3
reaction energy: -5 ± 1 kcal/mol
barrier: 66 ± 1 kcal/mol

reactant: CCC(C)C(C(C)=[S:2])=[CH2:1]
product: CCC(C)C1=C(C)[S:2][CH2:1]1
bonds: formed C1–S2
reaction energy: 0 ± 1 kcal/mol
barrier: 30 ± 1 kcal/mol

reactant: C=C(C(C)C[CH3:3])[C:1](C)=[S:2]
product: C=C1[C@H](C)C[CH2:3][C@:1]1(C)[SH:2]
bonds: broken C3–H4; formed C1–C3, S2–H4
reaction energy: -12 ± 1 kcal/mol
barrier: 62 ± 1 kcal/mol

reactant: CCC(C)C(C([CH3:2])=[S:3])=[CH2:1]
product: CCC(C)/C(=C1/[CH2:2][S:3]1)[CH3:1]
bonds: broken C2–H4; formed C1–H4, C2–S3
reaction energy: 8 ± 1 kcal/mol
barrier: 64 ± 2 kcal/mol

reactant: CC(=S)[C:2](C(C)C[CH3:3])=[CH2:1]
product: CC(=S)[C@@H:2]1[C@H](C)C[CH2:3][CH2:1]1
bonds: broken C3–H4; formed C1–C3, C2–H4
reaction energy: -13 ± 1 kcal/mol
barrier: 91 ± 1 kcal/mol

reactant: CC(/C(F)=[C:2]1/CSN1)=[S:1]
product: CC1=C(F)[C:2]2(CSN2)[S:1]1
bonds: formed S1–C2
reaction energy: 11 ± 1 kcal/mol
barrier: 31 ± 1 kcal/mol

reactant: C=C1C[N:1]([CH3:2])[P:3]1C#[C:4]C
product: C=C(C[N:1]=[CH2:2])[P:3]=C=[CH:4]C
bonds: broken N1–P3, C2–H5; formed C4–H5
reaction energy: 2 ± 1 kcal/mol
barrier: 36 ± 1 kcal/mol

reactant: CC#C[P:4]1C(=[CH2:1])C[N:2]1[CH3:3]
product: CC#C/[P:4]=C(/C[N:2]=[CH2:3])[CH3:1]
bonds: broken N2–P4, C3–H5; formed C1–H5
reaction energy: 0 ± 1 kcal/mol
barrier: 48 ± 1 kcal/mol

reactant: C=C1C[N:1]([CH3:2])[P:3]1C#CC
product: C=C(C[N:1]=[CH2:2])[PH:3]C#CC
bonds: broken N1–P3, C2–H4; formed P3–H4
reaction energy: 5 ± 1 kcal/mol
barrier: 50 ± 2 kcal/mol

reactant: CN1C[C:2](=[CH2:1])[P:3]1C#[C:4]C
product: CN(C[C:2]#[CH:1])[P:3]=C=[CH:4]C
bonds: broken C1–H5, C2–P3; formed C4–H5
reaction energy: 16 ± 1 kcal/mol
barrier: 66 ± 1 kcal/mol

reactant: CC(C)(C)[SiH2][CH:2]([CH3:1])[CH3:3]
product: CC(C)(C)[SiH2][CH:2]=[CH2:1].[CH4:3]
bonds: broken C1–H4, C2–C3; formed C3–H4
reaction energy: 19 ± 1 kcal/mol
barrier: 89 ± 2 kcal/mol

reactant: CC(C)(C)[SiH2:2][CH:1](C)C
product: CC(C)(C)[SiH:2]=[C:1](C)C.[H:3][H:4]
bonds: broken C1–H3, Si2–H4; formed H3–H4
reaction energy: 54 ± 1 kcal/mol
barrier: 93 ± 1 kcal/mol

reactant: ON[C@:1]12C=C[C@:2](Cl)(S1)[CH2:3][O:4]2
product: ON[c:1]1cc[c:2](Cl)s1.[CH2:3]=[O:4]
bonds: broken C1–O4, C2–C3
reaction energy: 2 ± 1 kcal/mol
barrier: 24 ± 1 kcal/mol

reactant: O[NH:1][C@:2]12OC[C@](Cl)(C=[CH:3]1)S2
product: O/[N:1]=[C:2]1/OCC(Cl)(C=[CH2:3])S1
bonds: broken N1–H4, C2–C3; formed C3–H4
reaction energy: -11 ± 1 kcal/mol
barrier: 79 ± 1 kcal/mol

reactant: C=[C:1]=C(N)N=[CH2:2].C[C:3](C1CO1)=[O:4]
product: C=[C:1]1C(N)=N[CH2:2][O:4][C@:3]1(C)[C@H]1CO1
bonds: formed C1–C3, C2–O4
reaction energy: -52 ± 1 kcal/mol
barrier: 8 ± 1 kcal/mol

reactant: C=[C:1]=C(N)N=[CH2:2].CC(=O)[CH:3]1CO1
product: C=[CH:1]/C(N)=N\[CH2:2][C:3]1(C(C)=O)CO1
bonds: broken C3–H4; formed C1–H4, C2–C3
reaction energy: -51 ± 1 kcal/mol
barrier: 35 ± 1 kcal/mol

reactant: C=NC(N)=[C:2]=[CH2:1].CC(=O)C1[CH2:3][O:4]1
product: C=N/C(N)=[C:2]1\[CH2:1][O:4]C(C(C)=O)[CH2:3]1
bonds: broken C3–O4; formed C1–O4, C2–C3
reaction energy: -63 ± 1 kcal/mol
barrier: 44 ± 1 kcal/mol

reactant: CC(O)[C:1](Br)=[O:2].C[NH:3]OCCl
product: C[C@H](O)[C@:1](Br)([OH:2])[N:3](C)OCCl
bonds: broken N3–H4; formed C1–N3, O2–H4
reaction energy: -9 ± 1 kcal/mol
barrier: 26 ± 1 kcal/mol